Calculated reactions, lowest barriers found (gas phase, no zero-point energy; products apart; closed-shell steps only; machine-learned potential, ±0.5 kcal/mol)

C[C@]1(Cl)CO[C@H]1Br

| product | barrier (kcal/mol) | reaction energy (kcal/mol) |
|---|---|---|
| C=C(C)Cl.O=CBr | 59.8 | 0.7 |
| C=C1COC1Br.Cl | 67.4 | 21.6 |
| C[C@H]1OC[C@]1(Cl)Br | 84.0 | 3.9 |